Calculated reaction path (gas phase, no zero-point energy; ±1.5 kcal/mol)

CS/C=C(\C)Oc1ccccc1 → C.C=C(C=S)Oc1ccccc1 (loss of methane)

Start (Å)
C -0.0 -0.8 -1.2
C -0.4 -1.6 -0.1
C -1.0 -2.9 -0.2
S -0.2 -1.3 -2.8
C -1.2 0.1 -3.5
O -0.1 -1.3 1.2
C 0.4 0.0 1.4
C -0.5 1.1 1.6
C 0.0 2.3 1.9
C 1.4 2.5 2.1
C 2.2 1.4 1.9
C 1.7 0.2 1.6
H 0.4 0.2 -1.0
H -1.8 -3.0 0.4
H -0.3 -3.7 0.1
H -1.3 -3.2 -1.3
H -0.7 1.1 -3.3
H -2.2 0.1 -3.0
H -1.3 -0.0 -4.5
H -1.6 0.9 1.5
H -0.7 3.2 2.0
H 1.8 3.5 2.3
H 3.3 1.6 2.0
H 2.4 -0.7 1.5

Saddle point (Å), 68.5 kcal/mol above the start
C 0.5 -0.4 -1.5
C 0.0 -1.2 -0.5
C -0.7 -2.4 -0.7
S 0.3 -0.8 -3.1
C -3.1 -1.8 -2.1
O 0.0 -0.8 0.8
C 0.7 0.4 1.1
C -0.1 1.5 1.6
C 0.5 2.7 2.0
C 1.8 2.8 1.9
C 2.6 1.8 1.5
C 2.0 0.6 1.1
H 1.0 0.6 -1.3
H -1.7 -2.1 -1.2
H -0.9 -2.9 0.3
H -0.2 -3.0 -1.4
H -3.1 -0.8 -1.9
H -3.7 -2.4 -1.5
H -2.8 -2.2 -3.0
H -1.2 1.3 1.7
H -0.2 3.5 2.4
H 2.3 3.7 2.3
H 3.7 1.9 1.4
H 2.6 -0.3 0.7

Product (Å), 18.7 kcal/mol from the start
C 0.3 -0.5 -1.6
C 0.1 -1.2 -0.3
C 0.2 -2.6 -0.2
S 0.8 -1.0 -3.0
C -3.3 -1.7 -2.3
O -0.3 -0.5 0.7
C 0.5 0.5 1.1
C -0.1 1.6 1.9
C 0.7 2.6 2.3
C 2.0 2.7 2.0
C 2.6 1.6 1.3
C 1.8 0.6 0.9
H -0.1 0.6 -1.5
H -2.5 -2.0 -1.6
H 0.0 -3.0 0.7
H 0.4 -3.1 -1.1
H -3.3 -0.6 -2.2
H -4.2 -2.1 -2.0
H -3.0 -2.0 -3.3
H -1.2 1.5 2.1
H 0.2 3.4 2.9
H 2.6 3.5 2.4
H 3.7 1.7 1.1
H 2.3 -0.2 0.3

Changing bonds at start, saddle and product (Å; atoms numbered as listed): C3–H14 1.09, 1.18, 3.02; S4–C5 1.80, 3.67, 4.19; C5–H14 5.00, 1.66, 1.09